Reactions found by calculation (gas phase, electronic energies; ±3 kJ/mol)

CC/[N:1]=[N:2]/[CH:3](C)N=[C:4]=NC → CC[n:1]1[nH:2][c:3](C)n/[c:4]1=N/C (rearrangement): broken C3–H5; formed N1–C4, N2–H5; activation energy 131 kJ/mol, ΔE -93 kJ/mol

CC/[N:1]=N/[CH:2](C)[N:3]=C=[N:4]C → CC[N:1](/N=[CH:2]/C)[N:4](C)C#[N:3] ([3,3] sigmatropic shift): broken C2–N3; formed N1–N4; activation energy 180 kJ/mol, ΔE 64 kJ/mol

CN=C=NC(C)/[N:2]=N/[CH2:1]C → CN=C=NC(C)[NH:2]/N=[CH:1]/C ([1,3] hydrogen shift): broken C1–H3; formed N2–H3; activation energy 280 kJ/mol, ΔE -14 kJ/mol

CC/[N:1]=N/[CH:2](C)N=C=NC → CC[NH:1]/N=[C:2](\C)N=C=NC ([1,3] hydrogen shift): broken C2–H3; formed N1–H3; activation energy 280 kJ/mol, ΔE -13 kJ/mol

CC/[N:1]=N/[CH:2](C)N=[C:3]=[N:4]C → CC[n:1]1n[c:2](C)n[c:3]1[NH:4]C (rearrangement): broken C2–H5; formed N1–C3, N4–H5; activation energy 290 kJ/mol, ΔE -205 kJ/mol